Calculated reactions, lowest barriers found (gas phase, electronic energies; reactants and products apart)

{
 "reactant": "N#C[C@H]1C[C@H]1O.O=c1nno[nH]1",
 "reactions_kj_mol": [
  {
   "product": "N=C(Oc1nnon1)[C@H]1C[C@H]1O",
   "barrier": 50,
   "reaction_energy": -56,
   "error": 4,
   "type": "addition"
  }
 ]
}

* * *

{
 "reactant": "CCC1C(Cl)=C1C=O",
 "reactions_kj_mol": [
  {
   "product": "C/C=C/C(Cl)=C=CO",
   "barrier": 147,
   "reaction_energy": -57,
   "error": 2
  },
  {
   "product": "CCC1=C(Cl)C/1=C/O",
   "barrier": 239,
   "reaction_energy": 59,
   "error": 3,
   "type": "[1,5] hydrogen shift"
  },
  {
   "product": "O/C=C1/[C@H]2CC[C@@]12Cl",
   "barrier": 307,
   "reaction_energy": -8,
   "error": 3
  }
 ]
}

* * *

{
 "reactant": "C/C=C/C(C)(O)C#CBr",
 "reactions_kj_mol": [
  {
   "product": "C=C[C@H]1/C(=C/Br)[C@@]1(C)O",
   "barrier": 222,
   "reaction_energy": -7,
   "error": 3
  },
  {
   "product": "C#CBr.C/C=C/C(C)=O",
   "barrier": 285,
   "reaction_energy": 40,
   "error": 3
  },
  {
   "product": "CC=C=C(C)C#CBr.O",
   "barrier": 330,
   "reaction_energy": 92,
   "error": 3,
   "type": "loss of water"
  },
  {
   "product": "C/C=C/C1(C)O/C1=C/Br",
   "barrier": 331,
   "reaction_energy": -12,
   "error": 3
  },
  {
   "product": "C=CC.CC(=O)C#CBr",
   "barrier": 362,
   "reaction_energy": 55,
   "error": 3,
   "type": "loss of propene"
  }
 ]
}

* * *

{
 "reactant": "CC1=C=C(O)CCN1",
 "reactions_kj_mol": [
  {
   "product": "CC1=CC(=O)CCN1",
   "barrier": 87,
   "reaction_energy": -209,
   "error": 2,
   "type": "[1,3] hydrogen shift"
  },
  {
   "product": "C=C(O)C#CC.C=N",
   "barrier": 190,
   "reaction_energy": 96,
   "error": 2,
   "type": "retro-[4+2] cycloaddition"
  },
  {
   "product": "CC1=C=C([O-])CC[NH2+]1",
   "barrier": 199,
   "reaction_energy": 105,
   "error": 3,
   "type": "[1,5] hydrogen shift"
  },
  {
   "product": "C=C.CC(=N)C#CO",
   "barrier": 244,
   "reaction_energy": 129,
   "error": 2,
   "type": "retro-[4+2] cycloaddition"
  },
  {
   "product": "CCNC(C)=C=C=O",
   "barrier": 297,
   "reaction_energy": -77,
   "error": 2
  }
 ]
}

* * *

{
 "reactant": "C=CC[C@H]([SiH2]F)[C@H](C)CC",
 "reactions_kj_mol": [
  {
   "product": "CC[C@@H](C)[C@@H]1CCC[Si@H]1F",
   "barrier": 198,
   "reaction_energy": -104,
   "error": 3
  },
  {
   "product": "CC[C@H]1C[C@@H](C)C[C@@H]1[SiH2]F",
   "barrier": 382,
   "reaction_energy": -85,
   "error": 3
  },
  {
   "product": "C=C.C=CCC(CC)[SiH2]F",
   "barrier": 477,
   "reaction_energy": 111,
   "error": 3,
   "type": "loss of ethylene"
  }
 ]
}

* * *

{
 "reactant": "Cc1c(N)c[nH]c1F",
 "reactions_kj_mol": [
  {
   "product": "CC1=C(N)CN=C1F",
   "barrier": 170,
   "reaction_energy": -16,
   "error": 2,
   "type": "[1,5] hydrogen shift"
  },
  {
   "product": "CC1=C(N)C=NC1F",
   "barrier": 194,
   "reaction_energy": 28,
   "error": 2,
   "type": "[1,5] hydrogen shift"
  },
  {
   "product": "CC1=C(F)NCC1=N",
   "barrier": 300,
   "reaction_energy": 16,
   "error": 2,
   "type": "[1,3] hydrogen shift"
  },
  {
   "product": "CC1=C=NC=C1N.F",
   "barrier": 355,
   "reaction_energy": 320,
   "error": 9,
   "type": "loss of hydrogen fluoride"
  }
 ]
}